Loss of hydrogen: 12 computed examples (gas phase, no zero-point energy; products apart; closed-shell steps only; machine-learned potential, ±0.02 eV)

barrier, reaction energy in eV
N/C(Cl)=C(/N)CP | N=C(Cl)C(=N)CP.[H][H] | 4.07 | +1.23
C=C(CO)C([SiH3])CC | C=C1CO[SiH2]C1CC.[H][H] | 1.83 | -0.44
C[SiH2]C(Br)(CO)CC(C)C | C[C@H]1C[Si@H](C)[C@@](Br)(CO)C1.[H][H] | 3.44 | +0.39
C#CC(C)(ON)O[SiH3] | C#CC1(C)ON[SiH2]O1.[H][H] | 1.90 | +0.09
C/N=C(/C)C(F)S | C=N/C(C)=C(/F)S.[H][H] | 2.98 | +1.42
NOC(=O)C(O)Cl | NOC(=O)C(=O)Cl.[H][H] | 4.21 | +1.17
CNPC(CO)=C(C)C | C=C(C)/C(CO)=P/NC.[H][H] | 2.29 | +1.23
N/C=C1/NCCO1 | N=CC1=NCCO1.[H][H] | 3.98 | +0.72
C[BH2-]/[NH+]=C(\C)P(C)C | CB/N=C(/C)P(C)C.[H][H] | 2.11 | +0.25
OC/N=N\C=S | O/C=N\N=C=S.[H][H] | 2.33 | -0.10
C[SiH](N=C=O)NP | C[SiH](N=P)N=C=O.[H][H] | 3.79 | +1.71
C[C@H]1C[C@@](C)([SiH3])N(C)O1 | CN1O[C@H]2C[SiH2][C@]1(C)C2.[H][H] | 3.61 | +0.80